Isomers, calculated energies in kcal/mol (gas phase, no zero-point energy; best shapes found)

CC1(N)CNCC1=O < C=C(O)C(C)(N)C=N < C=C(N)CNCC=O
0.0, 14.8 ± 0.6, 19.7 ± 0.6

C=C(C)O[SiH](C)/C(C)=C(/N)S < C[C@@H]1C[C@@]2(C)[C@@](N)(S)[Si@@]2(C)O1 < CC(=O)S[C@@]1(N)[Si@H](C)C1(C)C < CC(=O)C[C@]1(C)[Si@@H](C)[C@]1(N)S < CC(=O)C[C@]1(C)[Si@@H](C)[C@]1([NH3+])[S-]
0.0, 6.6 ± 0.8, 29.9 ± 0.8, 38.2 ± 0.8, 56.3 ± 0.8

C=C/N=C(\C)NC < C/C=N\C(C)=N/C < CNC1=NC(C)C1 < C=C(/N=C\C)NC < C=C[N-]C(=C)[NH2+]C
0.0, 2.1 ± 0.5, 5.2 ± 0.5, 8.6 ± 0.5, 46.0 ± 0.5

C=C(NC)C(O)Cl < COC(Cl)C(C)=N < C=C(N)C(Cl)OC < CO/C=C(\N)CCl < C=C([NH3+])[C-](Cl)OC < [CH-]=C([NH3+])C(Cl)OC
0.0, 1.7 ± 0.5, 5.9 ± 0.5, 6.6 ± 0.5, 67.2 ± 0.5, 68.9 ± 0.5

CN[C@H]1OCS[C@@H]1C < CCSCO/C=N/C < C/C=C(\NC)OCS < C=CC(NC)OCS
0.0, 9.1 ± 0.6, 18.3 ± 0.6, 24.4 ± 0.6

C/C(=C/Cl)COC(N)N < C/C=C(/Cl)COC(N)N < C[C@]1(OC(N)N)C[C@H]1Cl
0.0, 1.2 ± 0.6, 7.4 ± 0.6

C[SiH](C=O)C(=O)CBr < O=C(CBr)[Si@H]1C[C@H]1O < O/C(CBr)=[Si-]/CC=[OH+]
0.0, 24.4 ± 0.6, 42.8 ± 0.6

C=CCC=C=C(C)C < C#CC(C)(C)C(=C)C < C#CC(C)(C)CC=C < C#CC(C)(C)C1CC1 < C=C1CC1(C)C1CC1
0.0, 1.2 ± 0.3, 2.6 ± 0.3, 7.3 ± 0.3, 11.6 ± 0.3

O=C[C@@H]1BN=C[C@@H]([SiH3])CO1 < O=C[C@]12[BH2-][N+]1=C[C@@H]([SiH3])CO2 < O=CC([SiH3])/C=[N+]1/[BH2-]/C1=C/O < OC1C23[BH2-][N+]12C=C([SiH3])CO3 < [BH3-][C@@]1(C#[O+])N=C[C@@H]([SiH3])CO1
0.0, 23.0 ± 0.7, 35.9 ± 0.7, 36.4 ± 0.7, 52.2 ± 0.7

COC(=O)CCC#N < CO/C(O)=C\CC#N < COC(=O)C1CC1=N
0.0, 28.3 ± 0.6, 38.6 ± 0.6